Calculated reactions and barriers (electronic energies, gas phase; reactants and products apart; closed-shell steps only)

C[C:1]#C[C:2](C)(C)[O:3][NH2:4]>>C[CH:1]=C=[C:2](C)C.[O:3]=[NH:4]
broken C2-O3, N4-H5; formed C1-H5
Ea = 46.5 ± 0.6 kcal/mol, energy change 26.9 ± 2.1 kcal/mol

CC#C[C:1]([CH3:2])([CH3:3])[O:4][NH2:5]>>CC#C[C:1]([CH2:2][CH3:3])=[O:4].[NH3:5]
broken C1-C3, C2-H6, O4-N5; formed C2-C3, N5-H6
Ea = 73.2 ± 2.1 kcal/mol, energy change -33.6 ± 0.6 kcal/mol

C[C:2](C)(C#C[CH3:1])[O:3]N>>C[C:2](C)=C=C=[CH2:1].N[OH:3]
broken C1-H4, C2-O3; formed O3-H4
Ea = 73.6 ± 0.6 kcal/mol, energy change 25.9 ± 0.6 kcal/mol

CC#[C:1][C:2](C)(ON)[CH3:3]>>CC#[CH:1].C[C:2](ON)=[CH2:3]
broken C1-C2, C3-H4; formed C1-H4
Ea = 84.0 ± 0.6 kcal/mol, energy change 24.0 ± 0.6 kcal/mol

---

C=C/[C:1](S)=C/[SH:2].CC1(O)O[C:3]1=[S:4]>>C=C[C@@:1](S)(C=[S:2])[C@:3]1([SH:4])O[C@@]1(C)O
broken S2-H5; formed C1-C3, H5-S4
Ea = 34.0 ± 0.9 kcal/mol, energy change -8.6 ± 0.8 kcal/mol